Isomers, calculated energies in kcal/mol (electronic energies, gas phase; best shapes found; ±0.6 kcal/mol)

isomer,energy
CCC(N=N)C(=O)CO,0
CC/C(N=N)=C(/O)CO,3
CCC1=NNOC1CO,19
CCC(=C\CO)/N=[NH+]/[O-],36

isomer,energy
CC(O)SCNC=N,0
C[C@H]1O[C@@H](N)NCS1,0
C=N[C@H](N)O[C@H](C)S,19

isomer,energy
OCC#CP1CCNN1,0
C=CP(C#CCO)NN,14
CC1C(=C=CO)P1NN,24

isomer,energy
CSC(C)(Cl)N=N,0
CS/C(C)=N/NCl,14
C/C(=N\[NH-])[S+](C)Cl,23